Computed reactions and their energies (gas phase, no zero-point energy; closed-shell steps only; from a machine-learned potential, ±2 kJ/mol)

reaction, reaction energy (kJ/mol)
C[C@@H]1C=NCC(=C=N)S[C@H]1O -> CC(C=O)/C=N\CC(=S)C=N | 5
C[C@@H]1C=NCC(=C=N)S[C@H]1O -> CC(C=O)/C=N\CC(S)=C=N | 42
C[C@@H]1C=NCC(=C=N)S[C@H]1O -> C[C@@H]1C=NCC(=S)C(=N)[C@H]1O | -46
O=C=C1BNCOC1 -> C=[NH+][BH-]1OCC1=C=O | 121
O=C=C1BNCOC1 -> C=C(BNC=O)C=O | -27
O=C=C1BNCOC1 -> C=NBC(=C=O)CO | 83
O=C=C1BNCOC1 -> [CH]N/[BH-]=C(/C#[O+])CO | 246
O=C=C1BNCOC1 -> COCC(B=N)=C=O | 93
O=C=C1BNCOC1 -> OC1=C2COCNB12 | 210